Calculated start, saddle point and product (gas phase, no zero-point energy; from a machine-learned potential, ±0.7 kcal/mol)

C[C@H](N)[C@@H]1CCC(=N)OS1 → C[C@@H]1NC(=N)CC[C@@H]1SO

22
reactant, positions in Å
C 0.12 -1.66 2.39
C -0.31 -1.34 0.97
N 0.51 -1.97 -0.06
C -0.37 0.16 0.71
C -1.06 0.50 -0.62
C -0.59 1.83 -1.21
C 0.84 1.72 -1.67
N 1.37 2.15 -2.73
O 1.65 0.97 -0.85
S 1.25 0.98 0.77
H 0.13 -2.73 2.56
H 1.12 -1.28 2.57
H -0.56 -1.21 3.12
H -1.34 -1.71 0.83
H 0.54 -2.97 0.08
H 1.46 -1.63 0.01
H -0.91 0.64 1.54
H -0.83 -0.31 -1.32
H -2.14 0.52 -0.46
H -0.68 2.63 -0.47
H -1.20 2.10 -2.07
H 0.67 2.61 -3.30

22
transition state, 37.2 kcal/mol above the reactant
C 0.90 -1.54 1.77
C -0.13 -1.03 0.79
N 0.47 -0.87 -0.57
C -0.76 0.32 1.14
C -1.62 0.79 -0.03
C -0.72 1.30 -1.16
C 0.66 0.65 -1.16
N 1.43 0.51 -2.21
O 1.43 1.17 0.08
S 0.53 1.56 1.43
H 1.24 -2.53 1.49
H 1.75 -0.86 1.81
H 0.47 -1.60 2.77
H -0.94 -1.75 0.70
H -0.03 -1.37 -1.30
H 1.44 -1.17 -0.62
H -1.33 0.22 2.07
H -2.25 -0.04 -0.37
H -2.30 1.58 0.30
H -0.56 2.37 -1.06
H -1.18 1.12 -2.13
H 1.16 1.15 -2.94

22
product, -9.9 kcal/mol relative to the reactant
C 0.61 -1.81 1.63
C -0.14 -0.98 0.62
N 0.72 -0.74 -0.54
C -0.64 0.37 1.14
C -1.41 1.07 0.03
C -0.58 1.22 -1.25
C 0.18 -0.03 -1.62
N 0.45 -0.43 -2.80
O 1.66 1.78 0.71
S 0.63 1.37 1.95
H 0.89 -2.78 1.20
H 1.52 -1.30 1.96
H -0.01 -2.00 2.51
H -1.03 -1.54 0.31
H 1.15 -1.59 -0.89
H 2.05 0.96 0.39
H -1.31 0.18 1.98
H -2.30 0.47 -0.19
H -1.75 2.05 0.36
H 0.15 2.01 -1.12
H -1.23 1.49 -2.09
H 0.07 0.21 -3.49

Changing bonds at start, saddle and product (Å; atoms numbered as listed): N3-H16 1.01, 1.02, 2.35; C7-O9 1.38, 1.54, 3.30; N3-C7 4.04, 1.64, 1.40; O9-H16 2.75, 2.44, 0.97